Lowest calculated barriers found (gas phase, no zero-point energy; from a machine-learned potential, ±0.6 kcal/mol)

reaction, barrier, reaction energy (kcal/mol)
CON[C@]1(C)CC[Si@@H]1C>>CO[SiH](C)CCC(C)=N,23,-73
CON[C@]1(C)CC[Si@@H]1C>>CC[SiH](C)/C(C)=N\OC,86,-17